Calculated reaction energies (gas phase, electronic energies; products apart; ±0.5 kcal/mol)

reactant: C=C(F)C(F)NC
product: C=C(F)/C=N\C.F
reaction energy: 14 kcal/mol

reactant: C=C(F)C(F)NC
product: C=C(F)/C=N/C.F
reaction energy: 11 kcal/mol

reactant: C=C(F)C(F)NC
product: C#CC(F)NC.F
reaction energy: 32 kcal/mol

reactant: C=C(F)C(F)NC
product: C=C=C(F)NC.F
reaction energy: 30 kcal/mol

reactant: C=C(F)C(F)NC
product: C/N=C\F.C=CF
reaction energy: 19 kcal/mol